Calculated reactions, lowest barriers found (electronic energies, gas phase; reactants and products apart; closed-shell steps only)

From C=CO.c1c[nH]cn1

| product | barrier (eV) | reaction energy (eV) |
|---|---|---|
| O=CCC1NC=CN1 | 0.99 ± 0.02 | +0.13 ± 0.02 |
| O[C@@H]1C[C@H]2C=N[C@@H]1N2 | 1.35 ± 0.02 | -0.21 ± 0.02 |
| O=CCC1CNC=N1 | 1.59 ± 0.02 | -0.46 ± 0.02 |
| O=CCC1CN=CN1 | 1.67 ± 0.02 | -0.45 ± 0.02 |
| C[C@@H](O)[C@@H]1C=NC=N1 | 1.84 ± 0.03 | -0.38 ± 0.02 |
| C[C@@H](O)[C@@H]1N=C=CN1 | 4.01 ± 0.03 | +2.27 ± 0.02 |

From C=CC=C.O/C=C/CO

| product | barrier (eV) | reaction energy (eV) |
|---|---|---|
| OC[C@@H]1CC=CC[C@H]1O | 1.09 ± 0.02 | -1.84 ± 0.02 |
| C=C[C@@H](C)[C@H](C=O)CO | 1.20 ± 0.02 | -1.29 ± 0.02 |
| C=C[C@@H](C)[C@@H](C=O)CO | 1.20 ± 0.02 | -1.27 ± 0.02 |
| C=CCCC(C=O)CO | 1.30 ± 0.02 | -1.22 ± 0.02 |
| C=CCCC(O)/C=C/O | 1.71 ± 0.02 | -0.99 ± 0.02 |
| C/C=C\COC/C=C/O | 2.24 ± 0.02 | -0.44 ± 0.02 |

From BCSC(O)(OCC)C(C)=N

| product | barrier (eV) | reaction energy (eV) |
|---|---|---|
| BCSC(=O)C(C)=N.CCO | 1.88 ± 0.03 | +0.09 ± 0.03 |
| BCSC(O)(C#N)OCC.C | 4.59 ± 0.03 | +0.44 ± 0.03 |

From CC(C)=CC(=S)CN

| product | barrier (eV) | reaction energy (eV) |
|---|---|---|
| C=C(C)/C=C(\S)CN | 1.14 ± 0.02 | +0.16 ± 0.02 |
| CC(C)=CC1(S)CN1 | 2.09 ± 0.02 | +0.65 ± 0.02 |
| CC(C)/C=C1/SC1N | 2.42 ± 0.02 | +0.24 ± 0.02 |
| C=N.CC(C)C=C=S | 2.71 ± 0.03 | +1.28 ± 0.02 |

From O/C=C/C(F)(F)F.c1cc[nH]c1

| product | barrier (eV) | reaction energy (eV) |
|---|---|---|
| O=C[C@@H]([C@@H]1CC=CN1)C(F)(F)F | 1.32 ± 0.04 | -0.20 ± 0.04 |
| O=C[C@@H]([C@H]1C=CNC1)C(F)(F)F | 1.42 ± 0.04 | -0.18 ± 0.04 |
| O=C[C@@H]([C@@H]1C=CNC1)C(F)(F)F | 1.42 ± 0.04 | -0.19 ± 0.04 |
| F.O[C@@H](C=C(F)F)[C@@H]1C=CN=C1 | 2.24 ± 0.04 | +1.19 ± 0.04 |
| O/C=C(\C1C=CCN1)C(F)(F)F | 2.45 ± 0.04 | +0.02 ± 0.04 |
| O/C(=C/C(F)(F)F)C1C=CCN1 | 2.52 ± 0.04 | -0.08 ± 0.04 |

From C=CN(C)C.CC/C=C/O

| product | barrier (eV) | reaction energy (eV) |
|---|---|---|
| C/C=C\C(O)CCN(C)C | 1.76 ± 0.03 | -0.88 ± 0.03 |

From BOC(=S)CF.NCCCl

| product | barrier (eV) | reaction energy (eV) |
|---|---|---|
| BOC(CF)SNCCCl | 2.23 ± 0.03 | -0.29 ± 0.03 |
| BO[C@@](S)(CF)[C@@H](N)CCl | 2.60 ± 0.04 | -0.72 ± 0.03 |

From CCC(F)BO.N=C1C=NO1

| product | barrier (eV) | reaction energy (eV) |
|---|---|---|
| CCC(F)/N=C\C(=N)OBO | 0.91 ± 0.09 | -4.07 ± 0.03 |

From CCC1=CCCN=C1N(C)C

| product | barrier (eV) | reaction energy (eV) |
|---|---|---|
| CCC1=C(N(C)C)N2CC2C1 | 3.02 ± 0.04 | +1.11 ± 0.03 |
| C=[N+](C)[C-]1NCCC=C1CC | 3.15 ± 0.09 | +1.65 ± 0.03 |
| CC[C@@]12C=CCN1[C@H]2N(C)C | 3.26 ± 0.03 | +1.05 ± 0.03 |
| CN(C)C1=NCCCC12CC2 | 3.36 ± 0.09 | +0.42 ± 0.03 |
| CN(C)C12CCC1=CCCN2 | 3.63 ± 0.09 | +1.01 ± 0.03 |

From C=CSNNC.PC1=CCC1

| product | barrier (eV) | reaction energy (eV) |
|---|---|---|
| CNNS[C@@H](C)[C@H]1CCC1=P | 1.31 ± 0.03 | -1.21 ± 0.03 |
| CNNS[C@@H](C)[C@H]1CC=C1P | 1.70 ± 0.03 | -1.09 ± 0.03 |
| CNNS[C@@H](C)[C@@]1(P)C=CC1 | 1.91 ± 0.03 | -0.95 ± 0.03 |

From BC.O/C=C/c1cccs1

| product | barrier (eV) | reaction energy (eV) |
|---|---|---|
| CBC(CO)c1cccs1 | -0.10 ± 0.03 | -1.24 ± 0.03 |
| CBC1C=CS/C1=C/CO | 0.72 ± 0.03 | -0.43 ± 0.03 |
| CBC1(/C=C/O)C=CCS1 | 1.58 ± 0.03 | -0.43 ± 0.03 |

From C[Si](C)(C)/C=C/O.NN

| product | barrier (eV) | reaction energy (eV) |
|---|---|---|
| C[Si](C)(C)CC(O)NN | 1.93 ± 0.03 | -0.97 ± 0.03 |
| C[Si](C)(C)C(CO)NN | 3.12 ± 0.03 | -0.54 ± 0.03 |